Calculated reactions (gas phase, electronic energies; relative to separate molecules; from a machine-learned potential)

C[C@H:1]1[CH2:2][C@@H:3](SC=O)[N:4]1O>>C/[CH:1]=[N:4]/O.O=CS[CH:3]=[CH2:2]
broken C1–C2, C3–N4
barrier 54 ± 2 kcal/mol

C[C@@H]1C[C@H](S[CH:1]=[O:2])N1[OH:3]>>C[C@@H]1C[C@@H]2S[C@H:1]([OH:2])[O:3]N12
broken O3–H4; formed C1–O3, O2–H4
barrier 63 ± 1 kcal/mol

C[C@@H:1]1[CH2:2][C@H:3](SC=O)[N:4]1O>>C[CH:1]=[CH2:2].O=CS/[CH:3]=[N:4]\O
broken C1–N4, C2–C3
barrier 69 ± 2 kcal/mol

C[C@H:1]1C[C@@H](SC=O)[N:2]1[OH:3]>>C[CH2:1]CC(SC=O)[N:2]=[O:3]
broken C1–N2, O3–H4; formed C1–H4
barrier 95 ± 1 kcal/mol

C/N=C(/S)N=[NH:1].CC(Br)=[C:2]=CS>>C/N=C(/S)[N-][NH:1]/[C:2](C=[SH+])=C(\C)Br
formed N1–C2
barrier 12 ± 1 kcal/mol

C/N=C(/S)[N:1]=[NH:2].CC(Br)=[C:3]=C[SH:4]>>C/N=C(/S)[NH:1][NH:2]/[C:3](C=[S:4])=C(/C)Br
broken S4–H5; formed N1–H5, N2–C3
barrier 27 ± 1 kcal/mol

C[C:1](F)([F:2])[C:3]1(C)C[BH:4]1>>C/[C:1](F)=[C:3](\C)C[BH:4][F:2]
broken C1–F2, C3–B4; formed F2–B4
barrier 6 ± 1 kcal/mol

CC(F)(F)[C:1]1([CH3:2])C[BH:3]1>>CC(F)(F)[C:1](C[BH2:3])=[CH2:2]
broken C1–B3, C2–H4; formed B3–H4
barrier 14 ± 1 kcal/mol

CC(F)(F)[C:1]1([CH3:2])[BH:3][CH2:4]1>>CC(F)(F)[C:1]([BH:3][CH3:2])=[CH2:4]
broken C1–C2, B3–C4; formed C2–B3
barrier 39 ± 1 kcal/mol

CC1([C:2](F)([CH3:1])[F:3])BC1>>CC1([C:2](F)=[CH2:1])BC1.[FH:3]
broken C1–H4, C2–F3; formed F3–H4
barrier 60 ± 1 kcal/mol

CP/[CH:4]=C(\C)[SH:5].Cl[C-:1]1[CH:2]2O[S+:3]12>>CP[C@@H:4](C(C)=[S:5])[C@@:1]1(Cl)[CH2:2]O[S:3]1
broken C2–S3, S5–H6; formed C1–C4, C2–H6
barrier 26 ± 1 kcal/mol

C[PH:4]/C=[C:5](\C)S.Cl[C-:1]1[CH:2]2O[S+:3]12>>C/[P:4]=C/[C@:5](C)(S)[C@@H:2]1O[S:3][C@H:1]1Cl
broken C2–S3, P4–H6; formed C1–H6, C2–C5
barrier 26 ± 1 kcal/mol

CP/C=C(\C)[SH:4].Cl[C-:1]1[CH:2]2O[S+:3]12>>CP/C=C(\C)[S:4][C:1]1(Cl)[CH2:2]O[S:3]1
broken C2–S3, S4–H5; formed C1–S4, C2–H5
barrier 40 ± 2 kcal/mol